Lowest calculated barriers found (electronic energies, gas phase; products apart; closed-shell steps only)

reactant: N=C=NC(Cl)(NS)OCl
product: N=C(/N=C(\Cl)NS)OCl
barrier: 33.0 ± 0.6 kcal/mol
reaction energy: -10.1 ± 0.6 kcal/mol

reactant: N=C=NC(Cl)(NS)OCl
product: N#CN.S/N=C(\Cl)OCl
barrier: 39.1 ± 0.6 kcal/mol
reaction energy: 7.7 ± 0.6 kcal/mol

reactant: N=C=NC(Cl)(NS)OCl
product: N=C=N/C(Cl)=N\S.OCl
barrier: 47.0 ± 0.6 kcal/mol
reaction energy: 9.6 ± 0.6 kcal/mol

reactant: N=C=NC(Cl)(NS)OCl
product: N=C(Cl)N/C(=N/S)OCl
barrier: 57.9 ± 0.7 kcal/mol
reaction energy: -9.1 ± 0.6 kcal/mol

reactant: N=C=NC(Cl)(NS)OCl
product: N=C=N.S/N=C(\Cl)OCl
barrier: 58.1 ± 0.6 kcal/mol
reaction energy: 11.2 ± 0.6 kcal/mol

reactant: CO[C@@H](C)[C@H](C)OC(C)C
product: C=CC(C)OC(C)C.CO
barrier: 67.8 ± 0.4 kcal/mol
reaction energy: 18.1 ± 0.4 kcal/mol

reactant: CO[C@@H](C)[C@H](C)OC(C)C
product: C/C=C(\C)OC(C)C.CO
barrier: 74.7 ± 0.4 kcal/mol
reaction energy: 13.3 ± 0.4 kcal/mol

reactant: CO[C@@H](C)[C@H](C)OC(C)C
product: CC(C)=O.CCC(C)OC
barrier: 87.8 ± 2.0 kcal/mol
reaction energy: 0.6 ± 0.4 kcal/mol

reactant: CO[C@@H](C)[C@H](C)OC(C)C
product: CCC.COC(C)C(C)=O
barrier: 89.2 ± 2.0 kcal/mol
reaction energy: 2.3 ± 0.4 kcal/mol

reactant: CCC(N)(P)CB(C)C
product: CC/C(P)=C\B(C)C.N
barrier: 53.9 ± 0.6 kcal/mol
reaction energy: 11.2 ± 0.6 kcal/mol

reactant: CCC(N)(P)CB(C)C
product: CC/C(N)=C\B(C)C.P
barrier: 54.2 ± 0.6 kcal/mol
reaction energy: 9.6 ± 0.6 kcal/mol

reactant: CCC(N)(P)CB(C)C
product: CCC1=[PH2]C[B-](C)(C)[NH2+]1
barrier: 62.0 ± 0.6 kcal/mol
reaction energy: 12.6 ± 0.6 kcal/mol

reactant: CCC(N)(P)CB(C)C
product: CCC(C)(N)PB(C)C
barrier: 70.7 ± 0.6 kcal/mol
reaction energy: -6.6 ± 0.6 kcal/mol

reactant: CCC(N)(P)CB(C)C
product: CB(C)CC(=N)P.CC
barrier: 100.5 ± 0.6 kcal/mol
reaction energy: 13.2 ± 0.6 kcal/mol

reactant: CC(C)On1cccc1F
product: CC(C)OC1(F)C=CC=N1
barrier: 39.8 ± 0.7 kcal/mol
reaction energy: -32.3 ± 0.7 kcal/mol

reactant: CC(C)On1cccc1F
product: CC(C)OC1C=CC(F)=N1
barrier: 42.6 ± 2.1 kcal/mol
reaction energy: -31.2 ± 0.7 kcal/mol

reactant: CC(C)On1cccc1F
product: C[C@@H]1C[C@]2(F)C=CCN2O1
barrier: 61.3 ± 0.7 kcal/mol
reaction energy: -8.2 ± 0.7 kcal/mol